Lowest calculated barriers found (electronic energies, gas phase; relative to the pair in contact; products in contact; closed-shell steps only; ±0.4 kcal/mol)

reaction, barrier, reaction energy (kcal/mol)
C=C([O-])F.CO >> COC.[C-]#[O+].[F-]  57.9  +18.6